[1,4] hydrogen shift: 12 computed examples (gas phase, no zero-point energy; closed-shell steps only; machine-learned potential)

(reaction energy, barrier; kJ/mol)
- C=N/C(CSC)=N\O → C=[NH+]/C(CSC)=N\[O-]: 87 ± 2, 102 ± 2
- CNC(=C=C(CO)NC)CO → CN/C(=C/C(C[O-])=[NH+]/C)CO: 73 ± 3, 111 ± 3
- C/N=C(\C=C=O)C(N)C(C)C → C/N=C(\C=C\[O-])C(=[NH2+])C(C)C: 98 ± 3, 131 ± 3
- CS/C=N/C(C)=C=O → C[S+]=C=N/C(C)=C/[O-]: 47 ± 2, 157 ± 2
- CCC(=O)CN=S → C/C=C(/[O-])C[NH+]=S: 70 ± 9, 163 ± 9
- C=C(C)/C(=C/NO)C([SiH3])OC → C=C(C)[C@@H](/C=[NH+]\[O-])[C@H]([SiH3])OC: 20 ± 3, 169 ± 4
- C=C=C(OC)C(=S)CO → C=C/C([O+]=C)=C(/[S-])CO: 94 ± 9, 183 ± 3
- CCC(=O)C1=NC(=O)CC1 → C/C=C(/[O-])C1=[NH+]C(=O)CC1: 117 ± 9, 238 ± 3
- C=CN(O)CC(=C)SC → C=C([CH-]/[N+](O)=C/C)SC: 93 ± 3, 294 ± 3
- C/C=[N+]1/[BH-](C)O/C(=C\O)C1=O → C[CH-][N+]1=C(O)/C(=C/O)OB1C: 63 ± 3, 344 ± 3
- C=C(C)C1=C(C=N)SC1 → CC(C)=C1C=[S+][C-]1C=N: 133 ± 9, 347 ± 9
- N#C/C(N)=C/Br → [NH+]#C/C([NH-])=C/Br: 278 ± 2, 407 ± 2